[1,3] hydrogen shift, calculated barrier and reaction energy (gas phase, electronic energies; closed-shell steps only; ±0.6 kcal/mol)

barrier, reaction energy in kcal/mol
F[C@@H]1CCC(=S)[C@H]1F → F[C@@H]1CC=C(S)[C@H]1F: 63.5, -1.9
CC1=C(O)N(C)CS1 → CC1SCN(C)C1=O: 48.9, -26.1
CC1=C(C)OC(C)(C)N1 → C=C1[NH2+]C(C)(C)O[C-]1C: 79.0, 66.3
CC(=C=N)NN → C/C(C=N)=N\N: 43.0, -27.6
CC1C=C(OC(N)=O)SC1 → CC1C=C(OC(=N)O)SC1: 53.2, 17.9
C=CCC(O)N(CS)C(=C)C → C=CCC(O)[NH+](C[S-])C(=C)C: 34.8, 21.4
CCC(S)C(=C=NN)NC → CCC(S)/C(=C\N=N)NC: 44.0, -18.1
CC1NC(=O)NCC=C1N → CC1NC(O)=NCC=C1N: 44.1, 15.1
C[C@@H]1N=C(N)/C(=C\O)[C@H]1N → C[C@@H]1NC(=N)/C(=C\O)[C@H]1N: 53.9, -5.6
CN(C)CC(=[NH2+])O[B-](F)(F)F → CN(C)/C=C(\[NH3+])O[B-](F)(F)F: 85.3, 28.2
CN(C)OC(O)=S → CN(C)OC(=O)S: 29.6, -4.9
O=CC1(S)N=CCCN1 → O=CC1([S-])NCCC=[NH+]1: 32.2, 15.1
C=CC(N)CC(C)=O → C=CC(N)CC(=C)O: 69.6, 9.4